Calculated relative energies of isomers, eV (gas phase, no zero-point energy; best shapes found; from a machine-learned potential, ±0.03 eV)

| isomer | energy |
|---|---|
| CCC(=O)C#N | 0.00 |
| C/C=C(\O)C#N | 0.24 |
| C=CC(O)=C=N | 1.62 |
| C/C=C(\[O-])C#[NH+] | 2.31 |

| isomer | energy |
|---|---|
| CC1SN1COCC#N | 0.00 |
| CC(OCC#N)N1CS1 | 0.08 |
| CC1SCN1OCC#N | 0.90 |
| C/C=[N+](\C[S-])OCC#N | 2.03 |

| isomer | energy |
|---|---|
| CCC(=O)COC(C)(C)Cl | 0.00 |
| CCC(=O)CC(C)(Cl)OC | 0.12 |
| C/C=C(/O)COC(C)(C)Cl | 0.47 |
| C/C=C(\O)COC(C)(C)Cl | 0.47 |
| CC/C(O)=C\OC(C)(C)Cl | 0.49 |

| isomer | energy |
|---|---|
| CC(=C=C=CF)CC(F)Cl | 0.00 |
| CC(=C=C=CF)C(Cl)CF | 0.09 |
| C[C@@]1(C#CCF)[C@@H](F)[C@@H]1Cl | 0.25 |
| C[C@]1(C#CCF)[C@H](Cl)[C@@H]1F | 0.30 |